Calculated relative energies of isomers, kcal/mol (electronic energies, gas phase; best shapes found)

isomer,energy
CNCC(=O)C#CC(N)=S,0.0
CNCC(=O)/C=C1\SC1=N,5.5 ± 0.7
CNCC(=O)C#CC(=N)S,11.3 ± 0.7

isomer,energy
C=C/C(C)=N/S,0.0
C=C/C(C)=[NH+]\[S-],1.4 ± 2.0
C=CC(C)N=S,21.3 ± 2.0

isomer,energy
CC(C)C1NC(=O)C=C1SP,0.0
CC1(C)C(=O)C=C(SP)C1N,9.9 ± 0.8
CC(C)C(N)C(=C=C=O)SP,46.2 ± 0.8
CC(C)C(N)C#CC(=O)PS,48.2 ± 0.8
CC(C)[C@@H]1N[C@@]1(C=C=O)SP,49.9 ± 0.8

isomer,energy
C=C(C)[C@@]1(C)C[C@H](C)CC1=S,0.0
C=C(C)/C(C)=C\C(C)CC=S,19.6 ± 0.8
CC(C)=C(C)CC(C)C=C=S,21.2 ± 0.8
C=CCC(C)(C(=C)C)C(=C)S,25.4 ± 0.8